Isomers, calculated energies in kcal/mol (gas phase, no zero-point energy; best shapes found; machine-learned potential, ±0.6 kcal/mol)

CC(C=O)SC(=N)N < CC1CON=C(N)S1 < CC1CONC(=N)S1 < C=CCONC(N)=S < CC(S)CONC#N < CC(S)CON=C=N
0.0, 31.1, 37.1, 41.9, 53.2, 59.2

CC(C)c1nccc([SiH3])n1 < CC(C)=C1N=CC=C([SiH3])N1 < CC(C)=C1N=C([SiH3])C=CN1 < CC(C)C1=NC=CC2[SiH2]N12 < CC(C)C1=NC=CC(=[SiH2])N1 < C[C@H]1C[C@]12N=CCC([SiH3])=N2 < CC(C)C1=N[C]CC([SiH3])=N1
0.0, 21.7, 23.3, 27.1, 29.3, 37.6, 68.5

NSC1(O)CCCSC1 < CCCSCC(=O)SN < C=CCC(O)(CS)SN
0.0, 3.1, 20.4

CCN(C)C1=NCC1 < C=NC(=C)N(C)CC < CCN(C)C1=CCN1
0.0, 5.6, 14.5

O=CC(=O)C(=O)Br < O=C=C(C=O)OBr < O=C(Br)C1=COO1 < O=CC1=C(Br)OO1
0.0, 42.1, 73.0, 85.2

N#Cc1ncccn1 < [C-]#[N+]c1ncccn1 < N#CN1C#[N+][CH-]C=C1 < N#CC1=N[C@@H]2[C@H]3[C@@H]2N13
0.0, 18.7, 66.5, 75.9